Calculated reactions (gas phase, electronic energies; relative to the pair in contact; products in contact; closed-shell steps only; machine-learned potential, ±3 kJ/mol)

C[S:2][C:1](=O)CC(F)F.[Cl-:3] → C[S-:2].O=[C:1](CC(F)F)[Cl:3] (substitution at carbon): broken C1–S2; formed C1–Cl3; activation energy 160 kJ/mol; ΔE = 131 kJ/mol

CS[C:1](=O)C[CH:2](F)[F:3].[Cl-:4] → CS[C@:1]([O-])(C[C@@H:2](F)[Cl:4])[F:3] (two become one): broken C2–F3; formed C1–F3, C2–Cl4; activation energy 170 kJ/mol; ΔE = 103 kJ/mol

O=C(CC(F)F)[S:1][CH3:2].[Cl-:3] → O=C(CC(F)F)[S-:1].[CH3:2][Cl:3] (substitution at carbon): broken S1–C2; formed C2–Cl3; activation energy 262 kJ/mol; ΔE = 39 kJ/mol

C[S:3][C:2](=O)[CH2:1]C(F)F.[Cl-:4] → C[S-:3].FC(F)[CH2:1][Cl:4].[O+]#[C-:2] (loss of carbon monoxide): broken C1–C2, C2–S3; formed C1–Cl4; activation energy 270 kJ/mol; ΔE = 176 kJ/mol

NC(=O)CC(=O)[S:1][CH3:2].[Cl-:3] → NC(=O)CC(=O)[S-:1].[CH3:2][Cl:3] (substitution at carbon): broken S1–C2; formed C2–Cl3; activation energy 287 kJ/mol; ΔE = 65 kJ/mol

C=CC[C:1](=O)SC.N#[C-:2] → C=CC[C:1]([O-])(SC)[C:2]#N (addition): formed C1–C2; activation energy 28 kJ/mol; ΔE = -15 kJ/mol

C=CCC(=O)[S:1][CH3:2].N#[C-:3] → C=CCC(=O)[S-:1].N#[C:3][CH3:2] (substitution at carbon): broken S1–C2; formed C2–C3; activation energy 90 kJ/mol; ΔE = -117 kJ/mol

CSC(=O)CC=[CH2:1].N#[C-:2] → CSC(=O)C[CH-][CH2:1][C:2]#N (addition): formed C1–C2; activation energy 107 kJ/mol; ΔE = 77 kJ/mol

CS[C:1](=O)C[CH:2]=[CH2:3].N#[C-:4] → CS[C@:1]1([O-])C[C@H:2]([C:4]#N)[CH2:3]1 (two become one): formed C1–C3, C2–C4; activation energy 115 kJ/mol; ΔE = -6 kJ/mol

C=[CH:1]CC(=O)SC.N#[C-:2] → [CH2-][CH:1](CC(=O)SC)[C:2]#N (addition): formed C1–C2; activation energy 117 kJ/mol; ΔE = 92 kJ/mol

C=CCC(SC)=[O:1].N#[C-:2] → C=CC[C-](SC)[O:1][C:2]#N (addition): formed O1–C2; activation energy 252 kJ/mol; ΔE = 166 kJ/mol

CS[C:1](=O)CCl.N#[C-:2] → CS[C:1]([O-])(CCl)[C:2]#N (addition): formed C1–C2; activation energy 15 kJ/mol; ΔE = -35 kJ/mol

CSC(=O)[CH2:1]Cl.N#[C-:2] → CS/C([O-])=[CH:1]/Cl.N#[CH:2] (hydrogen transfer between molecules): broken C1–H3; formed H3–C2; activation energy 32 kJ/mol; ΔE = -19 kJ/mol

CSC([CH2:1][Cl:3])=[O:2].N#[C-:4] → CSC(=[CH2:1])[O:2][C:4]#N.[Cl-:3] (exchange): broken C1–Cl3; formed O2–C4; activation energy 228 kJ/mol; ΔE = -1 kJ/mol

N#[C-:3].O=C(CCl)[S:1][CH3:2] → N#[C:3][CH3:2].O=C(CCl)[S-:1] (substitution at carbon): broken S1–C2; formed C2–C3; activation energy 251 kJ/mol; ΔE = -136 kJ/mol